Calculated start, saddle point and product (gas phase, no zero-point energy; ±0.6 kcal/mol)

CN1CCCC1(N)S → CN1CCCC1=N.S (loss of hydrogen sulfide)

Start (Å)
C 1.318 0.278 -1.559
N 0.265 0.543 -0.609
C 0.710 1.287 0.564
C -0.421 1.107 1.591
C -1.357 0.071 0.953
C -0.504 -0.570 -0.134
N -1.286 -1.159 -1.185
S 0.546 -1.873 0.789
H 0.925 -0.237 -2.435
H 2.131 -0.318 -1.123
H 1.732 1.226 -1.897
H 0.884 2.326 0.288
H 1.649 0.873 0.953
H -0.018 0.743 2.535
H -0.942 2.040 1.790
H -2.193 0.551 0.446
H -1.746 -0.659 1.660
H -0.685 -1.536 -1.907
H -1.799 -1.945 -0.808
H 1.180 -2.334 -0.296

Saddle point (Å), 16.0 kcal/mol above the start
C 1.351 0.253 -1.688
N 0.393 0.531 -0.639
C 0.610 1.577 0.369
C -0.321 1.156 1.509
C -1.380 0.295 0.818
C -0.635 -0.231 -0.361
N -1.051 -1.265 -1.087
S -0.074 -2.665 1.430
H 0.839 0.040 -2.625
H 1.975 -0.597 -1.407
H 1.975 1.128 -1.832
H 0.361 2.550 -0.058
H 1.659 1.577 0.658
H 0.225 0.526 2.208
H -0.739 2.010 2.033
H -2.221 0.885 0.441
H -1.751 -0.522 1.427
H -0.398 -1.599 -1.779
H -1.287 -2.032 -0.423
H 0.857 -3.197 0.623

Product (Å), -1.5 kcal/mol from the start
C 1.432 0.610 -1.895
N 0.795 0.595 -0.604
C 0.711 1.801 0.204
C 0.027 1.295 1.472
C -0.891 0.189 0.951
C -0.204 -0.293 -0.304
N -0.562 -1.345 -0.941
S -2.204 -3.519 1.122
H 0.749 0.930 -2.688
H 1.808 -0.383 -2.138
H 2.278 1.293 -1.866
H 0.114 2.573 -0.295
H 1.706 2.204 0.387
H 0.775 0.876 2.143
H -0.505 2.084 1.999
H -1.867 0.585 0.664
H -1.060 -0.627 1.648
H -0.022 -1.480 -1.791
H -1.594 -2.748 0.192
H -1.094 -4.224 1.359

Bond lengths, start to saddle to product (Å; atoms in order): C6–S8 1.91, 3.07, 4.05; N7–H19 1.01, 1.04, 2.08; S8–H19 2.84, 2.30, 1.35


CN1C(=O)C2(F)CCC=C12 → CN1C(=O)C2=CCC=C21.F (loss of hydrogen fluoride)

Start (Å)
C 1.193 0.334 -2.432
N 0.177 0.145 -1.431
C -0.689 -0.941 -1.219
O -0.953 -1.883 -1.906
C -1.071 -0.340 0.179
F -2.322 0.251 0.098
C -0.786 -0.785 1.600
C -0.077 0.475 2.187
C 0.651 1.076 0.985
C 0.060 0.589 -0.105
H 1.111 1.321 -2.881
H 2.185 0.219 -1.994
H 1.046 -0.423 -3.198
H -1.693 -1.072 2.126
H -0.092 -1.624 1.601
H 0.629 0.199 2.970
H -0.799 1.165 2.631
H 1.535 1.689 1.053

Saddle point (Å), 62.2 kcal/mol above the start
C 0.996 0.580 -2.538
N 0.366 0.025 -1.371
C -0.429 -1.124 -1.208
O -0.775 -1.977 -1.958
C -0.540 -0.749 0.300
F -2.360 0.026 0.036
C -0.772 -0.816 1.688
C 0.118 0.291 2.287
C 0.738 1.001 1.092
C 0.322 0.358 -0.006
H 0.608 1.574 -2.745
H 2.075 0.630 -2.404
H 0.767 -0.076 -3.374
H -1.848 -0.305 1.240
H -1.009 -1.722 2.223
H 0.901 -0.142 2.912
H -0.455 0.974 2.917
H 1.398 1.849 1.175

Product (Å), +9.2 kcal/mol from the start
C 1.058 0.486 -2.563
N 0.510 -0.099 -1.371
C -0.261 -1.268 -1.179
O -0.653 -2.094 -1.945
C -0.304 -0.934 0.318
F -2.957 0.804 0.782
C -0.544 -0.986 1.636
C 0.131 0.239 2.249
C 0.785 0.967 1.075
C 0.490 0.234 -0.004
H 0.661 1.488 -2.716
H 2.145 0.533 -2.506
H 0.769 -0.147 -3.398
H -2.249 0.211 0.749
H -1.087 -1.721 2.207
H 0.865 -0.068 3.000
H -0.601 0.868 2.764
H 1.347 1.880 1.167

Changing bonds at start, saddle and product (Å; atoms numbered as listed): C5–F6 1.38, 1.99, 3.21; C7–H14 1.09, 1.27, 2.26; F6–H14 2.50, 1.35, 0.92